Loss of formaldehyde, calculated reaction energy (gas phase, electronic energies; products apart; closed-shell steps only; ±0.6 kcal/mol)

reaction energy in kcal/mol
C=CN(C=O)CO>>C/C=N/C=O.C=O  +25.4
N=C=C=C(O)COCO>>C=O.N=C=C=C(O)CO  +14.6
C=N[C@H](CO)C[C@H](C)F>>C/N=C/CC(C)F.C=O  +18.8
C[C@H]1CCC[C@@H](SCO)C1>>C=O.C[C@H]1CCC[C@@H](S)C1  +19.0
C=CN(C=O)CO>>C=C/N=C\O.C=O  +32.8
OCON/C(F)=N\O>>C=O.O/N=C(/F)NO  +16.4
N=C=C(CO)C(N)N>>C=O.N=C=CC(N)N  +22.2
CC(F)(CO)CF>>C=O.CC(F)CF  +22.4